Addition, calculated reaction energy and barrier (electronic energies, gas phase; relative to separate molecules; closed-shell steps only)

reaction energy, barrier in kcal/mol
C/C(=C\N)CO.CC1C=C(S)C1 → C[C@@H](CO)[C@@H](N)[C@H]1C(=S)C[C@@H]1C: -28.8 ± 0.8, 17.8 ± 0.8
CSC1=C(C)NO1.N=C1C=CSN1F → C=C1NO[C@@]1(SC)[C@H]1CSN(F)C1=N: -25.1 ± 1.0, 33.9 ± 1.0
C#CC(C)CS.CSC(=O)CO → CS/C(=C\O)O/C=C/C(C)CS: -9.7 ± 0.8, 46.5 ± 0.8
N#COC(N)F.O=C1CN=CN1 → N=C(OC(N)F)N1C=NC(=O)C1: -24.0 ± 0.8, 46.5 ± 0.8
NC(S)=C=CCN1OS1.NSC1=CP1Cl → NS[C@@H]1[C@@H](/C(=C/CN2OS2)C(N)=S)P1Cl: -59.9 ± 1.1, 14.1 ± 1.1
N=NC1=CC1.O/N=C\CCl → N/N=C1/CC1/[N+]([O-])=C/CCl: -33.8 ± 0.7, 12.9 ± 0.7
Brc1ccncc1.COC(C)C=O → C[C@@H](C=O)OC[C@H]1C=C(Br)CC=N1: 4.9 ± 0.9, 73.4 ± 1.0
N/C(F)=C(\N)S.O=C1CNNS1 → N=C(S)[C@@](N)(F)[C@@]1(O)CNNS1: -17.1 ± 0.8, 20.2 ± 0.8
COCC(=O)S.CP(S)CC=S → CO/C=C(/S)OC(S)CP(C)S: 3.4 ± 0.8, 34.1 ± 0.8
C/C(O)=C(/O)S.CC=C=CC=S → CC=C=C[C@@H](S)[C@@](C)(O)C(O)=S: -28.2 ± 0.8, 6.5 ± 0.8
C/C(O)=C(/O)S.CC=C=CC=S → C/C=C(/CC=S)C(C)(O)C(O)=S: -37.7 ± 0.8, 21.1 ± 0.8
CC(ON)ON.N#C/C=C\Cl → C[C@@H](ON)ON[C@@H](C#N)CCl: -19.0 ± 0.8, 51.1 ± 0.8
C=NC(C)=S.CC(=N)C1=NC1 → C=NC(C)([S-])/[NH+]=C(/C)C1=NC1: 9.1 ± 0.8, 13.9 ± 0.8
C[C@@H]1O[C@H]1N.N=CN1CC1N → C[C@@H]1O[C@H]1N[C@H](N)N1C[C@@H]1N: -12.8 ± 0.8, 51.2 ± 0.8
C1=CCN=C1.SCN1C=C1Cl → ClC1=CN1CSN1C=CCC1: -3.3 ± 0.8, 43.6 ± 2.1